Lowest calculated barriers found (gas phase, electronic energies; products apart; from a machine-learned potential, ±3 kJ/mol)

**CC1=NC[C@H]2OCS[C@@]12Cl**
- CC1=NCC2=C1SCO2.Cl: activation energy 196 kJ/mol   energy change 92 kJ/mol  (loss of hydrogen chloride)
- CC1=C(Cl)C(OCS)C=N1: activation energy 236 kJ/mol   energy change 98 kJ/mol
- CC1=C(Cl)C(OC=S)CN1: activation energy 245 kJ/mol   energy change 41 kJ/mol
- CC1=C2SCOC2C=N1.Cl: activation energy 248 kJ/mol   energy change 115 kJ/mol  (loss of hydrogen chloride)
- CC1=NC=CC1(Cl)SCO: activation energy 315 kJ/mol   energy change 52 kJ/mol
- C=C1NC[C@H]2OCS[C@@]12Cl: activation energy 316 kJ/mol   energy change 51 kJ/mol  ([1,3] hydrogen shift)
- [CH]S[C@@]1(Cl)C(C)=NC[C@H]1O: activation energy 359 kJ/mol   energy change 241 kJ/mol
- C=C=NC[C@H]1OCS[C@@H]1Cl: activation energy 380 kJ/mol   energy change 137 kJ/mol